Isomers, calculated energies in kcal/mol (gas phase, no zero-point energy; best shapes found; ±0.6 kcal/mol)

N/N=C1/CCOC=CO1  0.0
C=C/C(=N/N)O/C=C\O  8.5
NN=C=CCC(O)C=O  9.5
C=C[C@@]1(NN)O[C@@H]1C=O  19.0
C=C[C@@]1(N=N)O[C@@H]1CO  25.2

---

C/C(O)=[O+]/C[N+](=O)[O-]  0.0
CC(=O)OC[N+](=O)O  0.6
C=C(O)OC[N+](=O)O  29.6

---

OC[C@@](O)(F)[C@@H]1BO1  0.0
[O+]#C[BH2-]C(O)(F)CO  0.4
BC(=O)C(O)(F)CO  23.6
O[C@@]1(F)CO[C@]12[BH2-][OH+]2  36.0

---

C=C1C(=O)[C@@H](C)O[C@@H]1O  0.0
C=C1C(=O)[C@@H](C)O[C@H]1O  0.7
C=C(OC=O)/C(O)=C/C  6.2
C=C=C(O)C(C)OC=O  20.2
C=C=C1O[C@@H](O)O[C@@H]1C  26.6
C#C[C@@]1(O)OCO[C@H]1C  34.3

---

C[BH-]1[NH2+]C(C)=CO1  0.0
CBNC(C)C=O  1.0
C[BH-]1[NH+]=C(C)C1O  31.1
C[BH2-]/[NH+]=C(/C)C=O  36.2
C[BH2-][N+]1=C(C)C1O  65.4

---

CC[C@@H]1CCC[C@]1(C)N  0.0
CCCC(CC)C(C)=N  9.2
C=C(N)C(CC)CCC  12.8

---

C=C/C=C\C(C#N)=C\O  0.0
N#C/C(=C\O)CC1=CC1  36.0
N=C=C(C=O)CC1=CC1  52.4

---

C[C@@H](Cl)C1=CCN2C[C@@H]12  0.0
C=C[C@@H](C(=C)Cl)[C@@H]1CN1  17.2
C[C@@H](Cl)[C@H]1[C@@H]2[C@@H]3C[C@H]1N23  21.0
C=C[C@H]([C@@H]1C=N1)[C@@H](C)Cl  21.2
CC(Cl)/C=C\CN1C=C1  61.9

---

CC(SC=N)C(=O)C=O  0.0
CC1SCNOC1=C=O  44.8
C=NOC(=C=O)C(C)S  54.0

---

C[C@@]1(Cl)C[C@@H](Br)OC(=O)S1  0.0
CC(Cl)(/C=C/Br)SC(=O)O  7.3
CC(Cl)(CC=O)SC(=O)Br  10.3